Calculated reactions, lowest barriers found (gas phase, no zero-point energy; relative to separate molecules; machine-learned potential, ±2 kJ/mol)

O=C1C=C(S)C(=O)O1
1. O=C=CC(=S)C(=O)O; Ea = 84 kJ/mol   reaction energy +62 kJ/mol
2. O=C1CC(=S)C(=O)O1; Ea = 268 kJ/mol   reaction energy +35 kJ/mol
3. O=C1OC(O)=C=C1S; Ea = 344 kJ/mol   reaction energy +262 kJ/mol  ([1,3] hydrogen shift)

C=CC=C.O=C1C=C(C2CO2)C(=O)O1
1. O=C1C=C([C@@H]2CO2)[C@]2(CC=CCO2)O1; Ea = 127 kJ/mol   reaction energy -71 kJ/mol  ([4+2] cycloaddition)
2. C=C[C@@H]1COC2=C[C@]1([C@H]1CO1)C(=O)O2; Ea = 266 kJ/mol   reaction energy +215 kJ/mol  ([4+2] cycloaddition)
3. C=C[C@@H]1COC2=C[C@]1([C@@H]1CO1)C(=O)O2; Ea = 280 kJ/mol   reaction energy +229 kJ/mol  ([4+2] cycloaddition)
4. C=CCCOC1=C=C(C2CO2)C(=O)O1; Ea = 320 kJ/mol   reaction energy +218 kJ/mol  (addition)

C=CC=C.O=C1C=CC(=O)O1
1. O=C1C=CC2(CC=CCO2)O1; Ea = 131 kJ/mol   reaction energy -71 kJ/mol  ([4+2] cycloaddition)
2. C=C=CCC1CC(=O)OC1=O; Ea = 159 kJ/mol   reaction energy -50 kJ/mol  (addition)
3. C=C=CCC1(O)C=CC(=O)O1; Ea = 195 kJ/mol   reaction energy +18 kJ/mol  (addition)
4. O=C1/C=C\C(=O)OC/C=C\C1; Ea = 230 kJ/mol   reaction energy -20 kJ/mol
5. C=C[C@@H]1C[C@@H]2C=C(OC2=O)O1; Ea = 243 kJ/mol   reaction energy +204 kJ/mol  ([4+2] cycloaddition)
6. C=C[C@@H]1COC2=C[C@H]1C(=O)O2; Ea = 270 kJ/mol   reaction energy +218 kJ/mol  ([4+2] cycloaddition)
7. C=C[C@@H]1COC2=C[C@@H]1C(=O)O2; Ea = 272 kJ/mol   reaction energy +210 kJ/mol  ([4+2] cycloaddition)

C=CC=C.O=C1C=C(CCO)C(=O)O1
1. O=C1C=C(CCO)C2(CC=CCO2)O1; Ea = 139 kJ/mol   reaction energy -65 kJ/mol  ([4+2] cycloaddition)
2. C=C[C@@H]1COC2=C(CCO)[C@@H]1C(=O)O2; Ea = 299 kJ/mol   reaction energy +227 kJ/mol  ([4+2] cycloaddition)

C#CC1=CC(=O)OC1=O.C=CC=C
1. C#C[C@@]12CC=CC[C@@H]1C(=O)OC2=O; Ea = 66 kJ/mol   reaction energy -162 kJ/mol  ([4+2] cycloaddition)
2. C=C[C@@H]1CC=C=C2C(=O)OC(=O)[C@@H]21; Ea = 97 kJ/mol   reaction energy -53 kJ/mol  ([4+2] cycloaddition)
3. C#CC1=CC2(CC=CCO2)OC1=O; Ea = 128 kJ/mol   reaction energy -72 kJ/mol  ([4+2] cycloaddition)

C=CC=C.O=C1C=C(c2ccco2)C(=O)O1
1. C=C[C@@H]1C[C@@H]2C=C[C@@]1(C1=CC(=O)OC1=O)O2; Ea = 88 kJ/mol   reaction energy -27 kJ/mol  ([4+2] cycloaddition)